Calculated reactions, lowest barriers found (gas phase, no zero-point energy; reactants and products apart; closed-shell steps only)

Reactions of C=CC1[OH+][BH-]1C(=N)C(C)O

| product | reaction energy (kcal/mol) | barrier (kcal/mol) | kind |
|---|---|---|---|
| C.C=CC1[OH+][BH-]1C(=N)C=O | 15.2 ± 0.7 | 97.3 ± 0.7 | loss of methane |

Reactions of CCC/C(=N\Cl)C(C)=O

| product | reaction energy (kcal/mol) | barrier (kcal/mol) | kind |
|---|---|---|---|
| CC(=O)Cl.CCCC#N | -21.1 ± 0.6 | 53.7 ± 0.6 |  |
| CCC/C(Cl)=N\C(C)=O | -24.5 ± 0.6 | 56.0 ± 0.6 |  |
| C=C.C=C(NCl)C(C)=O | 34.9 ± 0.6 | 64.6 ± 0.6 | loss of ethylene |

Reactions of C/C(=C\S)ON.CC(C)C(N)S

| product | reaction energy (kcal/mol) | barrier (kcal/mol) | kind |
|---|---|---|---|
| CC(C)[C@@H](S)N[C@](C)(CS)ON | -21.3 ± 0.8 | 52.4 ± 0.8 | addition |
| CC(C)[C@@](N)(S)[C@H](S)[C@@H](C)ON | -15.8 ± 0.8 | 94.4 ± 0.9 | addition |

Reactions of CCCC#CCOCC

| product | reaction energy (kcal/mol) | barrier (kcal/mol) | kind |
|---|---|---|---|
| C=C=CCCC.CC=O | 4.2 ± 0.4 | 49.1 ± 0.4 | loss of acetaldehyde |
| C=C.C=C=CCOCC | 27.2 ± 0.4 | 61.9 ± 0.4 | loss of ethylene |
| C=C=C(CCC)OCC | -3.5 ± 0.4 | 75.3 ± 0.4 | [1,3] shift of a group |
| CCCC1=C(OCC)C1 | 16.0 ± 0.4 | 89.1 ± 2.1 |  |

Reactions of C=C(C=N)C[OH+][B-](C)(C)C1=[S+][BH2-]1

| product | reaction energy (kcal/mol) | barrier (kcal/mol) | kind |
|---|---|---|---|
| C[B-]1(C2=[S+][BH2-]2)CC/C(=C\N)C[OH+]1 | -12.7 ± 0.9 | 65.0 ± 0.9 |  |

Reactions of C=C1C[C@@H]2C(C)=C2O[C@@H]1O

| product | reaction energy (kcal/mol) | barrier (kcal/mol) | kind |
|---|---|---|---|
| C=C1CC=C(C)[C]OC1O | 5.9 ± 0.4 | 26.9 ± 0.4 | ring opening |
| C[C@]12C/C(=C\O)C[C@H]1C2=O | -35.8 ± 0.4 | 27.1 ± 0.4 | [3,3] sigmatropic shift |
| C=C(C=O)CC1C(C)=C1O | -8.0 ± 0.4 | 38.7 ± 0.4 |  |

Reactions of C#CC1CCS1.NCC(F)C=O

| product | reaction energy (kcal/mol) | barrier (kcal/mol) | kind |
|---|---|---|---|
| NC[C@@H](F)[C@H](O)C=C=C1CCS1 | -21.1 ± 0.8 | 26.8 ± 0.9 | addition |
| C=C(O/C=C(\F)CN)C1CCS1 | -24.7 ± 0.8 | 37.8 ± 0.8 | addition |

Reactions of CO[C@@]1(O)C[C@@H]1O

| product | reaction energy (kcal/mol) | barrier (kcal/mol) | kind |
|---|---|---|---|
| COC(=O)C(C)O | -41.0 ± 0.3 | 46.4 ± 0.3 |  |
| COC(C)(O)C=O | -22.5 ± 0.3 | 65.3 ± 2.0 |  |